Computed activation energies (gas phase, no zero-point energy; relative to separate molecules)

C[C:1]1([Cl:2])CSC(Cl)=C[NH:3]1>>C[C:1]1=[N:3]C=C(Cl)SC1.[ClH:2]
broken C1–Cl2, N3–H4; formed Cl2–H4
activation energy 23.2 ± 0.6 kcal/mol

C[C:1]1([Cl:2])NC=C(Cl)S[CH2:3]1>>C[C:1]1=[CH:3]SC(Cl)=CN1.[ClH:2]
broken C1–Cl2, C3–H4; formed Cl2–H4
activation energy 30.2 ± 0.6 kcal/mol

C[C:1]1(Cl)[CH2:2][S:3]C(Cl)=C[NH:4]1>>C[C:1](Cl)=[CH2:2].ClC(C=[NH:4])=[S:3]
broken C1–N4, C2–S3
activation energy 54.9 ± 0.6 kcal/mol

C[C:1]1(Cl)[CH2:2]SC(Cl)=C[NH:3]1>>C/[C:1](Cl)=[CH:2]\S/C(Cl)=C\[NH2:3]
broken C1–N3, C2–H4; formed N3–H4
activation energy 76.5 ± 2.1 kcal/mol

ClC1=C[NH:4][C:2]([CH3:1])([Cl:3])CS1>>ClC1=C[NH:4][C:2](=[CH2:1])CS1.[ClH:3]
broken C1–H5, C2–Cl3, N4–H6; formed Cl3–H6, N4–H5
activation energy 77.4 ± 0.6 kcal/mol

---

C[CH:1]1[CH2:2][O:3]C2=C(C2)[O:4]1>>C1C(=[O:3])C1=[O:4].C[CH:1]=[CH2:2]
broken C1–O4, C2–O3
activation energy 33.4 ± 0.5 kcal/mol

---

NC(=[S:1])[NH:2]C1=CNOCC1=O>>N/C([SH:1])=[N:2]\C1=CNOCC1=O
broken N2–H3; formed S1–H3
activation energy 36.0 ± 0.8 kcal/mol

NC(=S)N[C:1]1=C[NH:2][O:3]CC1=O>>NC(=S)N[C:1]1(C=[NH:2])C(=O)C[O:3]1
broken N2–O3; formed C1–O3
activation energy 40.7 ± 2.1 kcal/mol

O=C1CONC=C1[NH:2]C(=S)[NH2:1]>>O=C1CONC=C1/[N:2]=C(\[S-])[NH3+:1]
broken N2–H3; formed N1–H3
activation energy 46.3 ± 0.8 kcal/mol

NC(=S)NC1=C[NH:1]O[CH2:2]C1=O>>NC(=S)NC1=C[NH2+:1]O[CH:2]=C1[O-]
broken C2–H3; formed N1–H3
activation energy 56.1 ± 0.8 kcal/mol

NC(=S)NC1=C[NH:1]OCC1=[O:2]>>NC(=S)NC1=C([OH:2])CO[N:1]=C1
broken N1–H3; formed O2–H3
activation energy 82.7 ± 0.8 kcal/mol

NC(=[S:1])[NH:2][C:3]1=[CH:4]NOCC1=O>>NC1=[N:2][C:3]2(C(=O)CON[CH2:4]2)[S:1]1
broken N2–H5; formed S1–C3, C4–H5
activation energy 86.2 ± 0.8 kcal/mol

---

CB(O)[PH2:3].OC=[C:1]=[C:2]=CP>>CB(O)[PH:3][C:2](=C\P)/[CH:1]=C/O
broken P3–H4; formed C1–H4, C2–P3
activation energy 34.5 ± 2.1 kcal/mol